[1,3] shift of a group: 10 computed examples (gas phase, no zero-point energy; closed-shell steps only; from a machine-learned potential, ±0.6 kcal/mol)

barrier, reaction energy in kcal/mol
O=C=NC(O)(F)CO → O=C(O)/N=C(\F)CO: 53.7, 3.0
COC#CC(O)Cl → COC(O)=C=CCl: 59.8, -12.9
O=C(CS)SCC(F)(F)F → FC(F)(F)COC(=S)CS: 66.3, 15.1
C/C(=C\O)NO → CC(=N)C(O)O: 36.0, -47.9
C#CCC(=O)SCCOC → C=C=CC(=O)SCCOC: 71.9, -4.6
COC#CC(O)Cl → COC(Cl)=C=CO: 30.5, -9.8
C[Si](C)(C)CC(=O)SCC#N → C=C(O[Si](C)(C)C)SCC#N: 37.4, -3.6
CCCC(=O)SCC#N → CCCC(=S)OCC#N: 61.5, 15.0
CSC(=O)CC(F)F → COC(=S)CC(F)F: 63.8, 13.6
N=NC(N)[SiH2]CN → N/C=N/N[SiH2]CN: 27.8, -24.1